Computed reactions and barriers (gas phase, no zero-point energy; reactants and products apart; closed-shell steps only)

reactant: C=C(CCl)[PH:2]C.COC(C)C#[N:1]
product: C=C(CCl)[P:2](C)[NH:1][C]C(C)OC
bonds: broken P2–H3; formed N1–P2, N1–H3
reaction energy: 81 ± 4 kJ/mol
barrier: 273 ± 9 kJ/mol

reactant: CO[CH:1](C)C#N.CP[C:3](CCl)=[CH2:2]
product: CO[C@@:1](C)(C#N)[C@@:3](CCl)(PC)[CH3:2]
bonds: broken C1–H4; formed C1–C3, H4–C2
reaction energy: -88 ± 4 kJ/mol
barrier: 338 ± 4 kJ/mol

reactant: CC(C#N)O[CH3:1].CP[C:3](CCl)=[CH2:2]
product: CP[C@:3](CCl)([CH2:1]O[C@@H](C)C#N)[CH3:2]
bonds: broken C1–H4; formed C1–C3, H4–C2
reaction energy: -108 ± 4 kJ/mol
barrier: 380 ± 4 kJ/mol

reactant: C[c:1]1c[s:2][s:3]c1=[NH:4]
product: C[C:1]1(C=[S:2])C(=[S:3])[NH:4]1
bonds: broken S2–S3; formed C1–N4
reaction energy: 185 ± 2 kJ/mol
barrier: 356 ± 9 kJ/mol

reactant: Cc1cs[s:1][c:2]1=[NH:3]
product: CC1=CS[S:1][N:3]=[CH:2]1
bonds: broken S1–C2, N3–H4; formed S1–N3, C2–H4
reaction energy: 75 ± 2 kJ/mol
barrier: 358 ± 2 kJ/mol

reactant: CC[C:1]1(OC)C(N)=C[CH2:2]1
product: CC/[C:1](OC)=C(/N)C=[CH2:2]
bonds: broken C1–C2
reaction energy: -27 ± 3 kJ/mol
barrier: 138 ± 3 kJ/mol

reactant: CC[C:1]1([O:2][CH3:3])C[CH:4]=C1N
product: CC[C:1]1=C(N)[CH2:4]C1.[O:2]=[CH2:3]
bonds: broken C1–O2, C3–H5; formed C4–H5
reaction energy: 51 ± 3 kJ/mol
barrier: 204 ± 3 kJ/mol

reactant: CCC1(OC)C[CH:1]=C1[NH2:2]
product: CCC1(OC)C[CH2:1]C1=[NH:2]
bonds: broken N2–H3; formed C1–H3
reaction energy: -18 ± 3 kJ/mol
barrier: 319 ± 3 kJ/mol

reactant: CC[C:1]1([O:2]C)C(N)=C[CH2:3]1
product: CC[C:1]1=[CH:3]C=C1N.C[OH:2]
bonds: broken C1–O2, C3–H4; formed O2–H4
reaction energy: 221 ± 3 kJ/mol
barrier: 357 ± 3 kJ/mol

reactant: CC[C:1]1(OC)CC=[C:2]1[NH2:3]
product: CC[CH:1](CC=[C:2]=[NH:3])OC
bonds: broken C1–C2, N3–H4; formed C1–H4
reaction energy: 14 ± 3 kJ/mol
barrier: 395 ± 3 kJ/mol